Computed reactions and barriers (electronic energies, gas phase; reactants and products apart; closed-shell steps only; ±3 kJ/mol)

CNC.COCC[CH2:1][OH:2] → CNC.COCC[CH:1]=[O:2].[H:3][H:4] (loss of hydrogen): broken C1-H3, O2-H4; formed H3-H4; Ea = 234 kJ/mol, ΔE = 103 kJ/mol

COCC[C:1](C)=[O:2].C[NH:3]C → COCC[C:1](C)([OH:2])[N:3](C)C (addition): broken N3-H4; formed C1-N3, O2-H4; Ea = 129 kJ/mol, ΔE = -48 kJ/mol

CC(=O)CC[O:2][CH3:1].C[NH:3]C → CC(=O)CC[OH:2].C[N:3](C)[CH3:1] (exchange): broken C1-O2, N3-H4; formed C1-N3, O2-H4; Ea = 301 kJ/mol, ΔE = -34 kJ/mol

C[NH:3]C.C[O:1][CH3:2] → C[N:3](C)[CH3:2].C[OH:1] (exchange): broken O1-C2, N3-H4; formed O1-H4, C2-N3; Ea = 294 kJ/mol, ΔE = -24 kJ/mol

CN[CH3:4].[CH3:1][O:2][CH3:3] → CN[CH3:4].[CH4:1].[O:2]=[CH2:3] (loss of methane): broken C1-O2, C3-H5, C4-H6; formed C1-H6, H5-C4; Ea = 398 kJ/mol, ΔE = 16 kJ/mol

COC[C:1](C)=[CH2:2].C[NH:3]C → COC[C:1](C)([CH3:2])[N:3](C)C (addition): broken N3-H4; formed C1-N3, C2-H4; Ea = 196 kJ/mol, ΔE = -75 kJ/mol

COC[C:1](C)=[CH2:2].C[NH:3][CH3:4] → COC[C:1](C)([CH2:2][NH:3]C)[CH3:4] (two become one): broken N3-C4; formed C1-C4, C2-N3; Ea = 328 kJ/mol, ΔE = -108 kJ/mol

CN[CH3:3].COC[C:1](C)=[CH2:2] → CN[CH2:3][CH2:2][CH:1](C)COC (addition): broken C3-H4; formed C1-H4, C2-C3; Ea = 386 kJ/mol, ΔE = -93 kJ/mol